Calculated reactions, lowest barriers found (gas phase, electronic energies; products apart; closed-shell steps only; ±0.6 kcal/mol)

{
  "reactant": "[SiH3][C@@]1(Br)C[C@H]2O[C@H]2O1",
  "reactions_kcal_mol": [
    {
      "product": "[SiH3]OC1[CH-][O+]=C(Br)C1",
      "barrier": 32.8,
      "reaction_energy": 15.4
    },
    {
      "product": "Br.[SiH3]C1=C[C@H]2O[C@H]2O1",
      "barrier": 34.1,
      "reaction_energy": 15.7,
      "type": "loss of hydrogen bromide"
    },
    {
      "product": "Br[C@]12C[C@H](CO1)O[SiH2]2",
      "barrier": 46.8,
      "reaction_energy": -43.2
    },
    {
      "product": "O=C1COC([SiH3])(Br)C1",
      "barrier": 49.8,
      "reaction_energy": -22.6
    },
    {
      "product": "O[C@@H]1C=C[C@@]([SiH3])(Br)O1",
      "barrier": 59.0,
      "reaction_energy": -16.1
    },
    {
      "product": "Br[C@@]12CC[C@@H](O[SiH2]1)O2",
      "barrier": 64.9,
      "reaction_energy": -51.6
    }
  ]
}


{
  "reactant": "CC(=O)N[C@@H]1C(=O)N[C@@H]1N",
  "reactions_kcal_mol": [
    {
      "product": "CC(=O)NC(=C=O)C(N)N",
      "barrier": 85.2,
      "reaction_energy": 19.9
    }
  ]
}


{
  "reactant": "CC/C=C(\\C)C(C)(F)Cl",
  "reactions_kcal_mol": [
    {
      "product": "CCC(Cl)/C(C)=C(\\C)F",
      "barrier": 41.2,
      "reaction_energy": -1.0,
      "type": "[1,3] shift of a group"
    },
    {
      "product": "C=C(F)/C(C)=C/CC.Cl",
      "barrier": 44.8,
      "reaction_energy": 17.5,
      "type": "loss of hydrogen chloride"
    },
    {
      "product": "C=C(Cl)/C(C)=C/CC.F",
      "barrier": 60.0,
      "reaction_energy": 14.4,
      "type": "loss of hydrogen fluoride"
    },
    {
      "product": "CCC(F)/C(C)=C(\\C)Cl",
      "barrier": 65.5,
      "reaction_energy": 1.1,
      "type": "[1,3] shift of a group"
    }
  ]
}